Lowest calculated barriers found (gas phase, electronic energies; reactants and products apart; closed-shell steps only; machine-learned potential, ±0.6 kcal/mol)

# CC(=O)C(N)OCCO

| product | barrier (kcal/mol) | reaction energy (kcal/mol) |
|---|---|---|
| C/C(O)=C(/N)OCCO | 74.7 | 8.3 |
| CC(=O)OCCOCN | 75.0 | -9.2 |
| C=COC(N)C(C)=O.O | 76.7 | 12.7 |
| C[C@@]1(O)[C@@H](O)CO[C@@H]1N | 78.9 | -9.4 |
| C=O.COC(N)C(C)=O | 87.8 | 21.7 |
| C=O.[CH2-][OH+]C(N)C(C)=O | 93.7 | 99.9 |

# C=CC1=CC1N.CO/N=C(/C)Br

| product | barrier (kcal/mol) | reaction energy (kcal/mol) |
|---|---|---|
| CON1[C@@H]2C(=CC[C@]1(C)Br)[C@H]2N | 32.3 | -27.5 |